Isomers, calculated energies in kJ/mol (electronic energies, gas phase; best shapes found; ±2 kJ/mol)

C/N=C/CCOC(=O)O  0
C=NCCCOC(=O)O  10
C=CCN(C)OC(=O)O  161
CN1CCCOC(=O)O1  162

---

BCN/C=C/C=N\C  0
BCNC/N=C\C=C  33
BCNC/C=C\N=C  45
BCNCC1C=NC1  70